Loss of methanethiol: 6 computed examples (gas phase, no zero-point energy; products apart; closed-shell steps only)

(barrier, reaction energy; eV)
CSC1(S)C=NCC1=O>>CS.O=C1C=NC=C1S  2.17 ± 0.03  +1.12 ± 0.03
CS[C@H](O)[C@H](Cl)ON>>CS.NOC(Cl)C=O  2.22 ± 0.02  +0.77 ± 0.02
CS[C@H]1NC(=O)[C@H]1CO>>CS.O=C1N=CC1CO  2.49 ± 0.03  +1.54 ± 0.03
CC[C@H]1C(=O)N[C@H]1SC>>CCC1C=NC1=O.CS  2.67 ± 0.03  +1.47 ± 0.03
CSC1(F)CPCC1=C=O>>CS.O=C=C1CPC=C1F  2.82 ± 0.09  +1.00 ± 0.03
CCCC(C)(C)C(C)SC>>C=CC(C)(C)CCC.CS  3.01 ± 0.03  +0.98 ± 0.03